Calculated reactions (electronic energies, gas phase; machine-learned potential)

reaction, barrier (kcal/mol)
CC1(Cl)CC(O)=CS1>>Cc1cc(O)cs1.Cl,32 ± 1
CC1(Cl)CC(O)=CS1>>C[C@@]1(Cl)C[C@@]1(O)C=S,56 ± 2
CC1(Cl)CC(O)=CS1>>CC1(Cl)CC(=O)CS1,62 ± 1
CC1(Cl)CC(O)=CS1>>CC(C)(Cl)SC=C=O,90 ± 1
CC1(Cl)CC(O)=CS1>>OC1=CSCC(Cl)C1,93 ± 1